Calculated relative energies of isomers, kcal/mol (gas phase, electronic energies; best shapes found; ±0.7 kcal/mol)

N#CC1(N)CCOC=C1Cl < C=C[C@](N)(C#N)[C@@H](Cl)C=O < C=CC(N)(C#N)/C(Cl)=C\O
0, 9, 17